Lowest calculated barriers found (electronic energies, gas phase; relative to separate molecules; products apart, ions in contact; closed-shell steps only)

{"reactant": "O=C=C(CCl)CBr", "reactions_kj_mol": [{"product": "C=C(CCl)C(=O)Br", "barrier": 138, "reaction_energy": -39, "error": 2, "type": "[1,3] shift of a group"}, {"product": "C=C(CBr)C(=O)Cl", "barrier": 156, "reaction_energy": -44, "error": 2, "type": "[1,3] shift of a group"}, {"product": "O=C/C(=C/Cl)CBr", "barrier": 274, "reaction_energy": -9, "error": 2, "type": "[1,3] hydrogen shift"}, {"product": "O=C/C(=C/Br)CCl", "barrier": 280, "reaction_energy": -1, "error": 2, "type": "[1,3] hydrogen shift"}, {"product": "OC1=C(CBr)C1Cl", "barrier": 409, "reaction_energy": 145, "error": 2}, {"product": "OC1=C(CCl)C1Br", "barrier": 411, "reaction_energy": 148, "error": 2}, {"product": "C=C=C=O.ClCBr", "barrier": 412, "reaction_energy": 189, "error": 2}]}

* * *

{"reactant": "CCCC(Br)=C=O", "reactions_kj_mol": [{"product": "C[C@@H]1C[C@]1(Br)C=O", "barrier": 229, "reaction_energy": 1, "error": 9}, {"product": "O=C1CCCC1Br", "barrier": 248, "reaction_energy": -109, "error": 2}, {"product": "C=CC.OC#CBr", "barrier": 318, "reaction_energy": 249, "error": 2, "type": "loss of propene"}]}

* * *

{"reactant": "O=C=C(CC1CO1)OC(F)(F)F", "reactions_kj_mol": [{"product": "O=C1O[C@H]2C[C@]1(OC(F)(F)F)C2", "barrier": 152, "reaction_energy": -164, "error": 9}, {"product": "O=C=C(/C=C\\CO)OC(F)(F)F", "barrier": 251, "reaction_energy": -47, "error": 4}, {"product": "O=C=C(CCC=O)OC(F)(F)F", "barrier": 265, "reaction_energy": -94, "error": 9}, {"product": "CC(=O)CC(=C=O)OC(F)(F)F", "barrier": 269, "reaction_energy": -115, "error": 9}]}

* * *

{"reactant": "NCC(=C=O)C(F)F", "reactions_kj_mol": [{"product": "C=C(C(N)=O)C(F)F", "barrier": 164, "reaction_energy": -95, "error": 2, "type": "[1,3] shift of a group"}, {"product": "NC/C(=C\\F)C(=O)F", "barrier": 178, "reaction_energy": -58, "error": 2, "type": "[1,3] shift of a group"}, {"product": "C=N.OC#CC(F)F", "barrier": 214, "reaction_energy": 238, "error": 3}, {"product": "O=C1NCC1C(F)F", "barrier": 270, "reaction_energy": -70, "error": 2}, {"product": "OC1=C(C(F)F)CN1", "barrier": 286, "reaction_energy": 54, "error": 3}]}

* * *

{"reactant": "CCC=C=O", "reactions_kj_mol": [{"product": "O=CC1CC1", "barrier": 272, "reaction_energy": 19, "error": 8}, {"product": "C/C=C/C=O", "barrier": 291, "reaction_energy": -17, "error": 1, "type": "[1,3] hydrogen shift"}, {"product": "C#CO.C=C", "barrier": 309, "reaction_energy": 243, "error": 1, "type": "loss of ethylene"}, {"product": "O=C1CCC1", "barrier": 333, "reaction_energy": -5, "error": 1}, {"product": "OC1=CCC1", "barrier": 367, "reaction_energy": 55, "error": 1}, {"product": "CCC#CO", "barrier": 378, "reaction_energy": 124, "error": 1}]}

* * *

{"reactant": "C=C(C)C(=C=O)CC(F)(F)F", "reactions_kj_mol": [{"product": "CC1=C(CC(F)(F)F)C(=O)C1", "barrier": 109, "reaction_energy": -15, "error": 3, "type": "ring closure (ring of 4)"}, {"product": "CC(C)=C1C(=O)C1C(F)(F)F", "barrier": 259, "reaction_energy": 111, "error": 3}, {"product": "C=C(C)C(=C=O)C=C(F)F.F", "barrier": 313, "reaction_energy": 126, "error": 3, "type": "loss of hydrogen fluoride"}, {"product": "C=C(C)C(=C=O)C(F)(F)CF", "barrier": 427, "reaction_energy": 65, "error": 3}]}

* * *

{"reactant": "C/C=C1/CC=CC(S)C1=O", "reactions_kj_mol": [{"product": "C=CC1=C(O)C(S)C=CC1", "barrier": 130, "reaction_energy": 13, "error": 3, "type": "[1,5] hydrogen shift"}, {"product": "C/C=C1/CC=C[C@@H]2S[C@]12O", "barrier": 137, "reaction_energy": 40, "error": 3}, {"product": "C/C=C1/CC[C@@H]2S[C@@H]2C1=O", "barrier": 239, "reaction_energy": -23, "error": 3}, {"product": "C=C[C@@]12C[C@@H]1C[C@H](S)C2=O", "barrier": 298, "reaction_energy": 36, "error": 3}, {"product": "C[C@@H]1C(=C=O)C[C@@H]1/C=C\\S", "barrier": 313, "reaction_energy": 132, "error": 9, "type": "[3,3] sigmatropic shift"}, {"product": "C/C=C(\\C=O)C/C=C\\C=S", "barrier": 318, "reaction_energy": 78, "error": 3}]}

* * *

{"reactant": "C=P.COc1ccc(C(C)=C=O)cc1", "reactions_kj_mol": [{"product": "COC1=CC2PCC(=O)C(C)=C2C=C1", "barrier": 56, "reaction_energy": -120, "error": 4, "type": "[4+2] cycloaddition"}, {"product": "C=PC(=O)/C(C)=C1/C=CC(OC)=CC1", "barrier": 168, "reaction_energy": 1, "error": 4, "type": "addition"}]}

* * *

{"reactant": "C#CCC(=O)C(=O)c1ccc(C(F)(F)F)cc1", "reactions_kj_mol": [{"product": "C#C/C=C1/OC1(O)c1ccc(C(F)(F)F)cc1", "barrier": 199, "reaction_energy": 131, "error": 5}, {"product": "C=C=COC(=C=O)c1ccc(C(F)(F)F)cc1", "barrier": 235, "reaction_energy": 124, "error": 5, "type": "[3,3] sigmatropic shift"}, {"product": "O=C1CC2=C[C@@H]3C=C(C(F)(F)F)[C@H]2C=C3C1=O", "barrier": 359, "reaction_energy": 241, "error": 5}]}

* * *

{"reactant": "CC1CC(C(Br)=C=S)=N1", "reactions_kj_mol": [{"product": "C=C(/N=C/C)C(Br)=C=S", "barrier": 142, "reaction_energy": -15, "error": 3, "type": "ring opening"}, {"product": "CC1CC(=S)C(Br)=C=N1", "barrier": 230, "reaction_energy": 34, "error": 3, "type": "[1,3] shift of a group"}, {"product": "C=CC.N#CC(Br)=C=S", "barrier": 243, "reaction_energy": 39, "error": 9, "type": "retro-[2+2] cycloaddition"}]}

* * *

{"reactant": "C=[N+](C)[O-].O=C=CCc1ccncc1", "reactions_kj_mol": [{"product": "CN1CO/C(=C\\Cc2ccncc2)O1", "barrier": 14, "reaction_energy": -100, "error": 4, "type": "[3+2] cycloaddition"}]}

* * *

{"reactant": "C=C(C)NNC.O/C(Cl)=C(/F)Br", "reactions_kj_mol": [{"product": "CN[NH+]=C(C)C.[O-]/C(Cl)=C(/F)Br", "barrier": 8, "reaction_energy": -51, "error": 4, "type": "hydrogen transfer between molecules"}, {"product": "CN/N=C(/C)C[C@@](O)(Cl)[C@H](F)Br", "barrier": 150, "reaction_energy": -193, "error": 4, "type": "addition"}]}